Loss of ammonia, calculated reaction energy and barrier (electronic energies, gas phase; products apart; closed-shell steps only; ±0.6 kcal/mol)

(reaction energy, barrier; kcal/mol)
N[C@@]12C=NC[C@]1(F)CC2 | FC12CC=C1C=NC2.N | +36 | 72
C=C(C(N)CCF)N(C)S | C=C(/C=C/CF)N(C)S.N | +13 | 69
C[SiH2]C[C@@H](C)[C@H](C)N | C=CC(C)C[SiH2]C.N | +16 | 73
CN[C@@H](OC)S[C@H](C)N | C=CSC(NC)OC.N | +18 | 78
C=C(N)/C(=C\N)OC | C=C=C(C=N)OC.N | +31 | 55
CN(N)CNCN | C=NCNCN.N | -7 | 79